Easiest reactions found, calculated (electronic energies, gas phase; reactants and products apart; closed-shell steps only; from a machine-learned potential)

Reactions of CC(=O)O/C=N/OC(=O)Cc1ccccc1
- CC(=O)OC#N.O=C(O)Cc1ccccc1: barrier 189 ± 5 kJ/mol, energy change -88 ± 5 kJ/mol
- CC(=O)O[C@H]1NOC(=O)C=C2C=CC=C[C@H]21: barrier 202 ± 5 kJ/mol, energy change 70 ± 5 kJ/mol
Reactions of CC(=O)OCC(F)c1ccco1
- C=C(F)c1ccco1.CC(=O)O: barrier 245 ± 4 kJ/mol, energy change 45 ± 4 kJ/mol
- C[C@]1(O)OCC(F)=C2OC=C[C@H]21: barrier 303 ± 4 kJ/mol, energy change 112 ± 4 kJ/mol
- C=C=O.OCC(F)c1ccco1: barrier 326 ± 4 kJ/mol, energy change 163 ± 4 kJ/mol
- C=C1OC[C@H](F)[C@H]2OC=C[C@@H]2O1: barrier 329 ± 4 kJ/mol, energy change 170 ± 4 kJ/mol
- C[C@]12OC[C@H](F)[C@@]3(C=C[C@@H]1O3)O2: barrier 331 ± 4 kJ/mol, energy change 302 ± 4 kJ/mol
- CC(=O)O[C@H]1[C@H](F)[C@@]12C=CCO2: barrier 345 ± 4 kJ/mol, energy change 160 ± 4 kJ/mol
- C[C@]1(O)OCC(F)=C2OC=C[C@@H]21: barrier 380 ± 4 kJ/mol, energy change 117 ± 4 kJ/mol
Reactions of O=C(O)CC(=O)O/N=C/OC(F)(F)F
- C=C(O)O/N=C/OC(F)(F)F.O=C=O: barrier 139 ± 4 kJ/mol, energy change 59 ± 4 kJ/mol
- N#COC(F)(F)F.O=C(O)CC(=O)O: barrier 195 ± 4 kJ/mol, energy change -83 ± 4 kJ/mol
- O=C(C=C(O)O)O/N=C/OC(F)(F)F: barrier 277 ± 4 kJ/mol, energy change 28 ± 4 kJ/mol
Reactions of C=CCCC(=O)ON=C
- C#N.C=CCCC(=O)O: barrier 153 ± 3 kJ/mol, energy change -137 ± 3 kJ/mol
- C=CCC=C=O.C=NO: barrier 308 ± 3 kJ/mol, energy change 145 ± 3 kJ/mol
- C=CC/C=C(\O)ON=C: barrier 321 ± 3 kJ/mol, energy change 90 ± 3 kJ/mol
- C=CCCC(=O)OC=N: barrier 338 ± 3 kJ/mol, energy change -152 ± 3 kJ/mol
Reactions of BCB(O)C#C.CC(C)(N)N
- BC1(CCC(C)(N)N)CB1O: barrier 301 ± 3 kJ/mol, energy change -22 ± 3 kJ/mol
Reactions of C=C(C)/C(=C\S)ON(C)C
- CC(C)=C(C=S)ON(C)C: barrier 97 ± 3 kJ/mol, energy change -11 ± 3 kJ/mol
- C=C(C)C(=O)CS.C=NC: barrier 105 ± 3 kJ/mol, energy change -119 ± 3 kJ/mol
- C=C(C)C(=O)C(S)N(C)C: barrier 116 ± 9 kJ/mol, energy change -188 ± 3 kJ/mol
- CC1=C(ON(C)C)C(S)C1: barrier 196 ± 3 kJ/mol, energy change 15 ± 3 kJ/mol